Computed reactions and their energies (electronic energies, gas phase; relative to the pair in contact; products in contact; closed-shell steps only; from a machine-learned potential)

C#CC(F)(F)F.C=C[O-]

| product | reaction energy (kcal/mol) | kind |
|---|---|---|
| C=CO.[C-]#CC(F)(F)F | -0.7 ± 0.7 | hydrogen transfer between molecules |
| [CH-]=C(OC=C)C(F)(F)F | 10.7 ± 0.7 | addition |
| C=CO/C=[C-]/C(F)(F)F | -2.5 ± 0.6 | addition |

C#CC1CC1.C[O-]

| product | reaction energy (kcal/mol) | kind |
|---|---|---|
| C#C[C-]1CC1.CO | 3.6 ± 0.3 | hydrogen transfer between molecules |
| [CH-]=C(OC)C1CC1 | -0.9 ± 0.3 | addition |
| C#C[CH-]CCOC | -8.3 ± 0.3 |  |
| COC1CC1.[C-]#C | 12.8 ± 0.3 | substitution at carbon |

C#Cc1cccs1.[C-]#N

| product | reaction energy (kcal/mol) | kind |
|---|---|---|
| C#N.[C-]#Cc1cccs1 | 7.5 ± 0.7 | hydrogen transfer between molecules |
| C#C[c-]1cc[c-][s+]1.C#N | 16.0 ± 0.6 | hydrogen transfer between molecules |
| N#C/C=[C-]\c1cccs1 | -9.0 ± 0.6 | addition |
| [CH-]=C(C#N)c1cccs1 | -7.0 ± 0.7 | addition |
| C#CC1=CC(C#N)[CH-]S1 | 34.5 ± 0.6 | addition |

C#CC#N.CC(=O)[O-]

| product | reaction energy (kcal/mol) | kind |
|---|---|---|
| CC(=O)O.[C-]#CC#N | -0.6 ± 0.6 | hydrogen transfer between molecules |

C#CO.O=P([O-])(O)O

| product | reaction energy (kcal/mol) | kind |
|---|---|---|
| O=P([O-])(O)O/C=C/O | -27.1 ± 0.6 | addition |

C#Cc1ccncc1.C[S-]

| product | reaction energy (kcal/mol) | kind |
|---|---|---|
| CSC=C=C1C=C[N-]C=C1 | -8.7 ± 0.7 | addition |
| [CH-]=C(SC)c1ccncc1 | 1.1 ± 0.7 | addition |

C#CCF.[Cl-]

| product | reaction energy (kcal/mol) | kind |
|---|---|---|
| C#CCCl.[F-] | 21.0 ± 0.4 | substitution at carbon |
| FCCl.[C-]#C | 52.0 ± 0.3 | substitution at carbon |

C#CCC.[Br-]

| product | reaction energy (kcal/mol) | kind |
|---|---|---|
| C#C[CH2-].CBr | 65.0 ± 0.4 | substitution at carbon |

C#CC1CO1.C[C+](C)C

| product | reaction energy (kcal/mol) | kind |
|---|---|---|
| C#C/C=[O+]/CC(C)(C)C | -39.1 ± 0.4 |  |

C#CCO.[Cl-]

| product | reaction energy (kcal/mol) | kind |
|---|---|---|
| C=C(Cl)C[O-] | 15.5 ± 0.4 | addition |
| OC/[C-]=C/Cl | 32.7 ± 0.3 | addition |
| C#C[CH-]Cl.O | 37.0 ± 0.3 |  |
| C#CC[O-].Cl | 46.6 ± 0.3 |  |

C#CS.CC#[O+]

| product | reaction energy (kcal/mol) | kind |
|---|---|---|
| CC(=O)C=C=[SH+] | -9.8 ± 0.4 | addition |
| C#C/[S+]=C(\C)O | -13.6 ± 0.5 | addition |

C#C.O=N[O-]

| product | reaction energy (kcal/mol) | kind |
|---|---|---|
| O=C/C=N/[O-] | -50.9 ± 0.3 |  |
| C#CN([O-])O | 36.4 ± 0.4 | addition |